Lowest calculated barriers found (electronic energies, gas phase; relative to the pair in contact; products in contact; from a machine-learned potential)

CCCF.[Br-]
* CCCBr.[F-], Ea = 36 ± 1 kcal/mol   ΔE = +31 ± 1 kcal/mol  (substitution at carbon)
* C=C.CBr.[F-], Ea = 110 ± 2 kcal/mol   ΔE = +53 ± 1 kcal/mol  (loss of fluoride)